Isomers, calculated energies in kcal/mol (electronic energies, gas phase; best shapes found; from a machine-learned potential, ±0.7 kcal/mol)

CC(=O)CCC(CCl)C(=O)O  0.0
CCC(CCl)C(=O)OC(C)=O  4.1
CC1=CCC(CCl)C(O)(O)O1  12.9
C=C(O)CCC(CCl)C(=O)O  13.1
CC1(O)CCC(CCl)=C(O)O1  15.3

CC(=N)CC1=C(Cl)CC=C1  0.0
C=C(N)CC1=C(Cl)CC=C1  3.6
C=C(N)CC1=CCC=C1Cl  4.4
C=C(N)CC1=CC=CC1Cl  6.9
N[C@]12CC3=C[C@H](C1)C[C@@]32Cl  37.5